Computed reactions and their energies (gas phase, electronic energies; reactants and products apart; from a machine-learned potential, ±0.6 kcal/mol)

Reactant: CC(=N)C(C)=O.NO
Product: CC(=O)C(C)(N)NO
Reaction energy: -20 kcal/mol

Reactant: CC(=N)C(C)=O.NO
Product: CC(=O)C(C)NNO
Reaction energy: 2 kcal/mol

Reactant: CC(=N)C(C)=O.NO
Product: C.CC(=O)C(=N)ON
Reaction energy: -4 kcal/mol